Lowest calculated barriers found (gas phase, no zero-point energy; products apart; closed-shell steps only; from a machine-learned potential, ±0.7 kcal/mol)

COCC(C)(F)C#CCCl
- C=C=C(Cl)C(C)(F)COC: energy change -2.1 kcal/mol, Ea = 59.9 kcal/mol
- C=C(C#CCCl)COC.F: energy change 11.8 kcal/mol, Ea = 60.7 kcal/mol
- CO/C(CCl)=C1\CC1(C)F: energy change -2.7 kcal/mol, Ea = 67.8 kcal/mol
- COCC(C)=C=C=CCl.F: energy change 18.9 kcal/mol, Ea = 69.1 kcal/mol
- CC1(F)C=C(CCl)COC1: energy change -39.9 kcal/mol, Ea = 75.3 kcal/mol
- C=O.CC(F)=C=C(C)CCl: energy change 6.2 kcal/mol, Ea = 88.9 kcal/mol
- COC(C)(F)CC#CCCl: energy change -12.4 kcal/mol, Ea = 101.1 kcal/mol